Lowest calculated barriers found (gas phase, electronic energies; reactants and products apart; closed-shell steps only)

reaction, reaction energy, barrier (kcal/mol)
CC/C(O)=N/C.O=C=C=C=O >> C/C=C(\O)N(C)C(=O)C=C=O  -13.9 ± 0.8  23.4 ± 0.8
CC/C(O)=N/C.O=C=C=C=O >> CC/C(=N/C)OC(=O)C=C=O  -18.8 ± 0.8  42.4 ± 0.8
CC/C(O)=N/C.O=C=C=C=O >> C/C=C(\O)N(C)C(=C=O)C=O  9.4 ± 0.8  63.5 ± 0.8
CC/C(O)=N/C.O=C=C=C=O >> C/N=C(\O)C(C)C(=O)C=C=O  -16.5 ± 0.8  78.2 ± 0.8
C[C@@H]1/C(=C/O)[C@H](F)[C@]1(C)Br >> C[C@@H]1C(C=O)=C[C@]1(C)Br.F  4.8 ± 0.7  32.9 ± 0.7
C[C@@H]1/C(=C/O)[C@H](F)[C@]1(C)Br >> Br.C=C1[C@@H](F)/C(=C\O)[C@H]1C  23.9 ± 0.7  58.3 ± 0.7
C[C@@H]1/C(=C/O)[C@H](F)[C@]1(C)Br >> C[C@@H]1[C@@H](C=O)[C@H](F)[C@]1(C)Br  -9.6 ± 0.7  61.7 ± 0.7
C[C@@H]1C=CC[C@H]1F >> CC1C=CC=C1.F  10.9 ± 0.5  58.9 ± 0.5
C[C@@H]1C=CC[C@H]1F >> CC1=CCC=C1.F  8.1 ± 0.5  58.9 ± 0.5
C[C@@H]1C=CC[C@H]1F >> C.FC1C=CC=C1  24.0 ± 0.5  82.0 ± 2.1
C[C@@H]1C=CC[C@H]1F >> F[C@@H]1CC[C@H]2C[C@H]21  5.7 ± 0.5  84.1 ± 0.5
C[C@@H]1C=CC[C@H]1F >> C=C/C=C(/C)CF  16.4 ± 0.5  94.5 ± 0.5
C#CCF >> C=C=CF  0.5 ± 0.3  70.0 ± 0.3
C#CCF >> FC1=CC1  21.9 ± 0.3  82.6 ± 2.1
CCC[C@@H](C)[C@](C)(O)F >> CCCC(C)C(C)=O.F  8.9 ± 0.6  40.7 ± 0.6
OC(F)CCl >> F.O=CCCl  13.6 ± 0.3  48.1 ± 0.3
OC(F)CCl >> F.O/C=C\Cl  17.5 ± 0.3  57.8 ± 0.4
OC(F)CCl >> OC(Cl)CF  7.0 ± 0.3  59.7 ± 0.3
OC(F)CCl >> F.O/C=C/Cl  22.1 ± 0.3  62.7 ± 0.3
OC(F)CCl >> Cl.FC1CO1  35.5 ± 0.3  74.6 ± 0.3
OC(F)CCl >> OCC(F)Cl  7.8 ± 0.3  74.7 ± 0.4
OC(F)CCl >> C=C(O)F.Cl  19.4 ± 0.3  76.0 ± 0.4
OC(F)CCl >> F/C=C/Cl.O  26.2 ± 0.3  81.4 ± 0.3
OC(F)CCl >> CCl.O=CF  8.9 ± 0.3  93.0 ± 0.3
C=C1CC(C)/C1=C/C >> C=CC1=C(C)CC1C  -2.7 ± 0.3  39.1 ± 0.4
C=C1CC(C)/C1=C/C >> C=C1C[C@@H]2C[C@]12CC  9.6 ± 0.3  81.7 ± 2.0
CCO/C(C#N)=C1/N=CCO1 >> CCC1(C(=O)C#N)N=CCO1  -11.7 ± 0.8  58.8 ± 2.2